Lowest calculated barriers found (electronic energies, gas phase; products apart; ±0.6 kcal/mol)

C[C@]1([C@H](F)CN)NCO1
- C=O.CC(=N)C(F)CN: Ea = 40.5 kcal/mol, ΔE = 4.7 kcal/mol
- C=N.CC(=O)C(F)CN: Ea = 49.6 kcal/mol, ΔE = 0.8 kcal/mol